Calculated reactions, lowest barriers found (gas phase, electronic energies; relative to separate molecules; products apart, ions in contact; closed-shell steps only; from a machine-learned potential)

**CBN1C[C@@H](C)S[C@@H]1CC**
1. C=CCN(BC)C(S)CC; activation energy 76 ± 1 kcal/mol, energy change 23 ± 1 kcal/mol
2. CBNCC(C)S/C=C\C; activation energy 91 ± 1 kcal/mol, energy change 13 ± 1 kcal/mol
3. CB=NCC(C)SCCC; activation energy 93 ± 2 kcal/mol, energy change 13 ± 1 kcal/mol
4. CB[NH+]1C[C-](C)SC1CC; activation energy 93 ± 1 kcal/mol, energy change 93 ± 1 kcal/mol
5. CBNCC(C)S/C=C/C; activation energy 96 ± 1 kcal/mol, energy change 12 ± 1 kcal/mol

**Br.FC1CS1**
1. FC(Br)CS; activation energy 35 ± 1 kcal/mol, energy change -20 ± 1 kcal/mol
2. C=CSBr.F; activation energy 36 ± 1 kcal/mol, energy change -7 ± 1 kcal/mol
3. FC(S)CBr; activation energy 43 ± 1 kcal/mol, energy change -19 ± 1 kcal/mol

**CCC(C)(C)/C=C\F**
1. C=C.CC(C)=CCF; activation energy 62 ± 1 kcal/mol, energy change 24 ± 1 kcal/mol
2. CC1(C)CCC(F)C1; activation energy 100 ± 1 kcal/mol, energy change -20 ± 1 kcal/mol
3. CCC(C)C/C=C\F; activation energy 126 ± 1 kcal/mol, energy change 0 ± 1 kcal/mol

**C[C@@H]1CC[C@@H]1[C@@](C)(F)S**
1. CC(=S)[C@H]1CC[C@H]1C.F; activation energy 45 ± 1 kcal/mol, energy change 10 ± 1 kcal/mol
2. C=C(S)[C@H]1CC[C@H]1C.F; activation energy 55 ± 1 kcal/mol, energy change 14 ± 1 kcal/mol
3. C=C(F)[C@H]1CC[C@H]1C.S; activation energy 67 ± 1 kcal/mol, energy change 21 ± 1 kcal/mol
4. C/C=C\C(C)(F)S.C=C; activation energy 72 ± 2 kcal/mol, energy change 24 ± 1 kcal/mol
5. C=CC.C=CC(C)(F)S; activation energy 75 ± 2 kcal/mol, energy change 21 ± 1 kcal/mol
6. C[C@@H]1CC[C@@](C)(F)[C@@H]1S; activation energy 75 ± 1 kcal/mol, energy change -22 ± 1 kcal/mol
7. CC(F)=S.CC1CCC1; activation energy 79 ± 1 kcal/mol, energy change 18 ± 1 kcal/mol

**FC(F)C1CS1.c1cc[nH]c1**
1. FC(F)C(S)Cn1cccc1; activation energy 53 ± 1 kcal/mol, energy change -18 ± 1 kcal/mol
2. FC(F)C(S)Cc1ccc[nH]1; activation energy 53 ± 2 kcal/mol, energy change -25 ± 1 kcal/mol
3. FC(F)[C@@]1([C@H]2C=CCN2)CS1; activation energy 59 ± 1 kcal/mol, energy change 3 ± 1 kcal/mol
4. FC(F)[C@@H]1S[C@@H]1[C@H]1C=CCN1; activation energy 64 ± 1 kcal/mol, energy change 3 ± 1 kcal/mol
5. FC(F)([C@@H]1C=CCN1)[C@H]1CS1; activation energy 66 ± 1 kcal/mol, energy change 0 ± 1 kcal/mol
6. FC(F)[C@@H]1S[C@@H]1[C@@H]1C=CCN1; activation energy 66 ± 1 kcal/mol, energy change 3 ± 1 kcal/mol
7. FC(F)([C@@H]1C=CCN1)[C@@H]1CS1; activation energy 67 ± 1 kcal/mol, energy change 0 ± 1 kcal/mol

**O=C(O)CC1CS1.O=[N+]([O-])O**
1. O.O=C(CC1CS1)O[N+](=O)[O-]; activation energy 31 ± 1 kcal/mol, energy change 9 ± 1 kcal/mol
2. O=C(O)CC(S)CO[N+](=O)[O-]; activation energy 48 ± 1 kcal/mol, energy change -12 ± 1 kcal/mol
3. O=C(O)CC(C[S-])O[N+](=O)O; activation energy 52 ± 2 kcal/mol, energy change 39 ± 2 kcal/mol
4. O=C(O)CC1CS1=O.O=NO; activation energy 54 ± 1 kcal/mol, energy change -8 ± 1 kcal/mol

**C1CS1.Cl**
1. SCCCl; activation energy 45 ± 1 kcal/mol, energy change -16 ± 1 kcal/mol
2. CCSCl; activation energy 62 ± 1 kcal/mol, energy change -14 ± 1 kcal/mol
3. C1C[SH+]1.[Cl-]; activation energy 65 ± 1 kcal/mol, energy change 26 ± 1 kcal/mol
4. CSCCl; activation energy 71 ± 1 kcal/mol, energy change -14 ± 1 kcal/mol

**C=CN(C)C.SC1CS1**
1. C[C@@H](S[C@H]1CS1)N(C)C; activation energy 17 ± 1 kcal/mol, energy change -22 ± 1 kcal/mol
2. CN(C)[C@@H]1CSC[C@@H]1S; activation energy 45 ± 2 kcal/mol, energy change -37 ± 1 kcal/mol
3. CN(C)CCSC1CS1; activation energy 63 ± 1 kcal/mol, energy change -20 ± 1 kcal/mol

**C=CO[C@@]1(C)C[C@@H]2CC2=C1C**
1. CC1=C(C)[C@@]2(CC=O)C[C@H]2C1; activation energy 29 ± 1 kcal/mol, energy change -55 ± 1 kcal/mol
2. C=C=O.CC1=C(C)[C@H]2C[C@H]2C1; activation energy 41 ± 1 kcal/mol, energy change -32 ± 1 kcal/mol
3. C=C1CC2CC2=C1C.CC=O; activation energy 42 ± 1 kcal/mol, energy change 5 ± 1 kcal/mol
4. C=COC1(C)CC=CC=C1C; activation energy 58 ± 2 kcal/mol, energy change -49 ± 1 kcal/mol
5. C=COC1(C)CCC=C=C1C; activation energy 62 ± 2 kcal/mol, energy change -5 ± 1 kcal/mol

**C[C@@H](O)[C@@H](S)Cl.N/C=C/OO**
1. C[C@@H](O)[C@H](Cl)S[C@H](N)COO; activation energy 30 ± 1 kcal/mol, energy change -21 ± 1 kcal/mol
2. C[C@@H](O[C@@H](N)COO)[C@@H](S)Cl; activation energy 43 ± 1 kcal/mol, energy change -16 ± 1 kcal/mol

**C=C/C=C/OC.OCC1CS1**
1. CO/C=C/C(C)SC/C=C\O; activation energy 47 ± 2 kcal/mol, energy change -20 ± 1 kcal/mol
2. CO/C=C/[C@@H](C)OC[C@H]1CS1; activation energy 51 ± 1 kcal/mol, energy change -11 ± 1 kcal/mol
3. CO/C=C/[C@@H](C)OC[C@@H]1CS1; activation energy 55 ± 1 kcal/mol, energy change -12 ± 1 kcal/mol

**CCCO/C=C(\O)C=S**
1. C=CC.O=CC(O)C=S; activation energy 52 ± 1 kcal/mol, energy change 21 ± 1 kcal/mol
2. CC[C@@H]1O[C@@H]1/C(O)=C\S; activation energy 64 ± 1 kcal/mol, energy change 11 ± 1 kcal/mol
3. CCCOC=C=C=S.O; activation energy 93 ± 2 kcal/mol, energy change 28 ± 1 kcal/mol